Easiest reactions found, calculated (gas phase, electronic energies; relative to the pair in contact; machine-learned potential, ±0.03 eV)

From C=[N+]([O-])[O-].CSC1=CCC1
→ C/[S+]=C1\CCC1CN([O-])[O-]: ΔE 0.30 eV, activation energy 0.75 eV  (addition)